Computed reactions and their energies (electronic energies, gas phase; products apart; closed-shell steps only; machine-learned potential)

reaction, reaction energy (kcal/mol)
CC(=O)CSC[N+](=O)[O-]>>CC(=O)CSCON=O,1.4 ± 0.6
CC(=O)CSC[N+](=O)[O-]>>C=[S+]CN([O-])OC(C)=O,47.0 ± 2.1
CC(=O)CSC[N+](=O)[O-]>>CC(=O)CS/C=[N+](/[O-])O,14.0 ± 0.6
CC(=O)CSC[N+](=O)[O-]>>C=S.CC(=O)CON=O,28.9 ± 0.7